Loss of isocyanic acid, calculated (gas phase, no zero-point energy; products apart; closed-shell steps only; machine-learned potential, ±0.03 eV)

(barrier, reaction energy; eV)
- N#CO[C@]12C[C@H]1[C@@H]2N → N=C=O.NC1C2=C1C2: 2.12, 1.37
- N#CO[C@]12C[C@H]1[C@@H]2N → N=C=O.N[C@@H]1C2=C[C@H]21: 2.63, 0.58
- C=CN(C)CC(N)=O → C=CN(C)C.N=C=O: 4.28, 0.78
- CN(/C=C/Br)CC(N)=O → CN(C)/C=C/Br.N=C=O: 4.30, 0.75
- C=C(C)/C=C/N(C)CC(N)=O → C=C(C)/C=C/N(C)C.N=C=O: 4.41, 0.78